Calculated start, saddle point and product (gas phase, no zero-point energy; ±0.03 eV)

CC(=C=O)C#CP(O)C(C)N → CC1=C([O-])[NH2+]C(C)P(O)C#C1 (ring closure (ring of 7))

Start (Å)
C -1.643 -3.265 -1.898
C -1.285 -2.557 -0.612
C -1.769 -2.986 0.546
O -2.197 -3.372 1.551
C -0.425 -1.431 -0.584
C 0.327 -0.472 -0.619
P 1.394 0.931 -0.828
O 2.697 0.560 0.072
C 0.526 2.018 0.414
C 1.203 3.378 0.466
N 0.638 1.368 1.722
H -2.144 -2.578 -2.576
H -2.305 -4.107 -1.706
H -0.743 -3.637 -2.385
H 2.423 0.568 1.007
H -0.509 2.133 0.075
H 1.168 3.867 -0.505
H 0.705 4.024 1.191
H 2.246 3.271 0.762
H -0.003 0.587 1.786
H 0.420 2.015 2.467

Saddle point (Å), 1.01 eV above the start
C -0.779 -3.165 -0.494
C -0.694 -1.666 -0.360
C -0.658 -1.109 0.889
O -0.661 -1.286 2.057
C -0.536 -0.766 -1.417
C -0.353 0.299 -2.011
P 0.838 1.568 -1.667
O 2.173 0.691 -1.296
C 0.101 1.900 0.049
C 1.213 2.212 1.036
N -0.789 0.845 0.618
H -1.584 -3.441 -1.173
H -0.981 -3.619 0.474
H 0.149 -3.586 -0.880
H 1.956 -0.176 -0.934
H -0.510 2.797 -0.097
H 1.878 2.974 0.631
H 0.803 2.584 1.977
H 1.810 1.325 1.241
H -1.669 0.861 0.112
H -0.983 1.070 1.591

Product (Å), 0.85 eV from the start
C -0.408 -2.947 -0.359
C -0.611 -1.459 -0.400
C -0.649 -0.710 0.788
O -0.509 -0.978 1.963
C -0.652 -0.655 -1.525
C -0.635 0.442 -2.131
P 0.741 1.507 -1.680
O 1.980 0.495 -1.338
C 0.042 1.801 0.066
C 1.145 1.901 1.102
N -1.005 0.805 0.529
H -1.150 -3.454 -0.972
H -0.505 -3.300 0.665
H 0.578 -3.235 -0.725
H 1.690 -0.356 -0.981
H -0.504 2.747 0.004
H 1.876 2.639 0.781
H 0.750 2.202 2.072
H 1.660 0.950 1.218
H -1.751 0.822 -0.171
H -1.359 1.099 1.438

Bond lengths, start to saddle to product (Å; atoms in order): C3-N11 5.11, 1.98, 1.58